Isomers by computed energy, eV (gas phase, electronic energies; best shapes found; ±0.018 eV)

FC1CC=CN1  0.00
FC1C=CNC1  0.26
C=C(F)/C=C\N  0.47
C=CC(F)C=N  0.81
N=C[C@@H]1C[C@H]1F  1.03